Computed reactions and their energies (gas phase, electronic energies; products apart; from a machine-learned potential)

reactant: CC[CH:1](CSC)C[C:2](C)=[C:3]=O
product: CC[C@:1]1(CSC)C[C@:2]1(C)[CH:3]=O
bonds: broken C1-H4; formed C1-C2, C3-H4
reaction energy: 0.09 ± 0.03 eV

reactant: CSCC(C[C:2](C)=[C:3]=O)[CH2:1]C
product: CSC[C@@H]1C[C@@H:2](C)[C:3](=O)[C@H:1]1C
bonds: broken C1-H4; formed C1-C3, C2-H4
reaction energy: -1.12 ± 0.03 eV

reactant: CC[CH:1](CSC)[CH2:2][C:3](C)=C=[O:4]
product: CC[C:1](CSC)=[CH2:2].C[C:3]#C[OH:4]
bonds: broken C1-H5, C2-C3; formed O4-H5
reaction energy: 2.14 ± 0.03 eV

* * *

reactant: C[C:3](C)([B:2](OC#N)[CH3:1])[F:4]
product: C[C:3](C)([CH3:1])[B:2](OC#N)[F:4]
bonds: broken C1-B2, C3-F4; formed C1-C3, B2-F4
reaction energy: -1.68 ± 0.03 eV

reactant: C[B:1](OC#N)[C:2](C)(F)[CH3:3]
product: C[BH:1]OC#N.C[C:2](F)=[CH2:3]
bonds: broken B1-C2, C3-H4; formed B1-H4
reaction energy: 1.33 ± 0.03 eV

reactant: CC(C)(F)B(OC#[N:2])[CH3:1]
product: CC(C)(F)B1O[C][NH:2][CH2:1]1
bonds: broken C1-H3; formed C1-N2, N2-H3
reaction energy: 0.80 ± 0.03 eV

reactant: CB(O[C:1]#[N:2])C(C)(F)[CH3:3]
product: CB1O[C:1](=[NH:2])[CH2:3]C1(C)F
bonds: broken C3-H4; formed C1-C3, N2-H4
reaction energy: -0.82 ± 0.03 eV

* * *

reactant: O=[C:1]([OH:2])[CH:3](CO)C(O)=[O:4]
product: O=[C:1]=[O:2].OC[CH:3]=C(O)[OH:4]
bonds: broken C1-C3, O2-H5; formed O4-H5
reaction energy: 0.66 ± 0.02 eV

reactant: O=C(O)[CH:1](C(=O)O)[CH2:2][OH:3]
product: O=C(O)[C:1](C(=O)O)=[CH2:2].[OH2:3]
bonds: broken C1-H4, C2-O3; formed O3-H4
reaction energy: 0.61 ± 0.02 eV

reactant: O=C(O)[CH:2](CO)C(O)=[O:1]
product: O=C(O)[C:2](CO)=C(O)[OH:1]
bonds: broken C2-H3; formed O1-H3
reaction energy: 0.39 ± 0.02 eV

reactant: O=C(O)[CH:1](CO)[C:2](=O)[OH:3]
product: O=C(O)[CH2:1]CO.O=[C:2]=[O:3]
bonds: broken C1-C2, O3-H4; formed C1-H4
reaction energy: -0.38 ± 0.02 eV

reactant: O=C(O)[CH:1](C(=O)O)[CH2:2][OH:3]
product: O=C(O)[CH2:1]C(=O)O.[CH2:2]=[O:3]
bonds: broken C1-C2, O3-H4; formed C1-H4
reaction energy: 0.87 ± 0.02 eV